Easiest reactions found, calculated (gas phase, electronic energies; products apart; from a machine-learned potential, ±3 kJ/mol)

N[C@H]1C(=O)OCN[C@H]1F

| product | barrier (kJ/mol) | reaction energy (kJ/mol) |
|---|---|---|
| F.NC1C=NCOC1=O | 195 | 54 |
| C=N[C@@H](F)[C@@H](N)C(=O)O | 198 | 25 |
| N=CC(F)NCO[C]O | 311 | 239 |